Easiest reactions found, calculated (electronic energies, gas phase; relative to separate molecules; from a machine-learned potential)

C1=CCSCC1.N#C/C(Br)=C/F

| product | barrier (kcal/mol) | reaction energy (kcal/mol) | kind |
|---|---|---|---|
| N#CC(Br)(CF)[S+]1[CH-]C=CCC1 | 32.9 ± 0.8 | 20.4 ± 0.9 | addition |
| N#C[C@@](Br)(CF)[C@H]1C=CSCC1 | 33.7 ± 0.8 | -29.5 ± 0.8 | addition |
| N#C[C@@](Br)(CF)[C@@H]1C=CSCC1 | 35.3 ± 0.8 | -28.7 ± 0.8 | addition |
| F[C@@H]1C(Br)=C=N[C@@H]2CCSC[C@H]12 | 37.8 ± 2.2 | 13.4 ± 0.9 | [4+2] cycloaddition |